Computed reactions, easiest found (electronic energies, gas phase; products apart; closed-shell steps only; from a machine-learned potential)

Reactions of O=C/C=C/C(O)c1ccncc1

| product | barrier (kcal/mol) | reaction energy (kcal/mol) | kind |
|---|---|---|---|
| O.O=CC=C=Cc1ccncc1 | 77.1 ± 0.8 | 19.9 ± 0.8 | loss of water |
| C=CC=O.O=Cc1ccncc1 | 90.2 ± 0.8 | 13.8 ± 0.8 |  |

Reactions of O=C/C=C/C(O)OC(F)(F)F

| product | barrier (kcal/mol) | reaction energy (kcal/mol) | kind |
|---|---|---|---|
| O=C/C=C/C=O.OC(F)(F)F | 41.5 ± 0.8 | 7.7 ± 0.8 |  |
| O=C(F)F.O=CC(F)/C=C/O | 50.2 ± 0.8 | 18.5 ± 0.8 |  |
| O=C=C/C=C/O.OC(F)(F)F | 64.2 ± 0.8 | 16.7 ± 0.8 |  |
| OC=C=CC(O)OC(F)(F)F | 70.2 ± 0.8 | 23.9 ± 0.8 | [1,3] hydrogen shift |
| O.O=CC=C=COC(F)(F)F | 81.6 ± 0.8 | 34.2 ± 0.8 | loss of water |
| O/C=C/C=C(\O)OC(F)(F)F | 95.6 ± 0.8 | 7.0 ± 0.8 | [1,5] hydrogen shift |

Reactions of CC(=O)OC(=O)/C=C/C(O)S(C)(=O)=O

| product | barrier (kcal/mol) | reaction energy (kcal/mol) | kind |
|---|---|---|---|
| C=S(=O)(O)C(O)/C=C/C(=O)OC(C)=O | 67.5 ± 1.0 | 47.6 ± 1.0 | [1,3] hydrogen shift |
| CC(=O)OC(=O)[C@@H]1[C@@H](O)[C@H]1S(C)(=O)=O | 86.6 ± 2.2 | 5.7 ± 1.0 |  |

Reactions of NC(O)/C=C/C(=O)Cc1ccccc1

| product | barrier (kcal/mol) | reaction energy (kcal/mol) | kind |
|---|---|---|---|
| N.O=C/C=C/C(=O)Cc1ccccc1 | 42.7 ± 1.0 | 8.8 ± 1.0 | loss of ammonia |

Reactions of COc1ccc(C(=O)/C=C\CO)cc1

| product | barrier (kcal/mol) | reaction energy (kcal/mol) | kind |
|---|---|---|---|
| COc1ccc(/C(O)=C/CC=O)cc1 | 37.3 ± 0.6 | -0.8 ± 0.6 |  |

Reactions of CC(=O)OC(=O)/C=C\C(O)C=O

| product | barrier (kcal/mol) | reaction energy (kcal/mol) | kind |
|---|---|---|---|
| CC(=O)O[C@@H](C=C=O)[C@H](O)C=O | 36.4 ± 0.5 | 7.6 ± 0.5 | [3,3] sigmatropic shift |
| C=O.CC(=O)OC(=O)/C=C\C=O | 104.6 ± 0.5 | 22.6 ± 0.5 | loss of formaldehyde |

Reactions of NCC(=O)/C=C\CO

| product | barrier (kcal/mol) | reaction energy (kcal/mol) | kind |
|---|---|---|---|
| NC/C(O)=C/C1CO1 | 36.5 ± 0.6 | 18.4 ± 0.6 |  |
| NCC1(O)C=CCO1 | 39.5 ± 0.6 | -6.1 ± 0.6 |  |
| C=N.O=C=CCCO | 65.0 ± 0.6 | 28.4 ± 0.6 |  |
| NCC(=O)CC1CO1 | 67.5 ± 0.6 | 11.7 ± 0.6 |  |
| C=C=CC(=O)CN.O | 73.3 ± 0.6 | 21.2 ± 0.6 | loss of water |
| C=CC(=O)CN.C=O | 97.6 ± 0.6 | 20.6 ± 0.6 | loss of formaldehyde |

Reactions of CC(C)(C)C(O)/C=C/C=O

| product | barrier (kcal/mol) | reaction energy (kcal/mol) | kind |
|---|---|---|---|
| CC(C)(C)[C@@H](O)[C@@H]1C=CO1 | 51.3 ± 0.4 | 26.1 ± 0.4 | ring closure (ring of 4) |
| CC(C)(C)[C@@H]1O[C@H]1CC=O | 66.0 ± 0.4 | 11.7 ± 0.4 |  |
| CC(C)(C)C=C=CC=O.O | 75.4 ± 0.4 | 22.3 ± 0.4 | loss of water |
| CC(C)C.O=C/C=C/C=O | 90.8 ± 0.4 | 15.2 ± 0.4 |  |
| CC1(C)C[C@@H](C=O)C[C@H]1O | 108.0 ± 0.6 | -14.4 ± 0.4 |  |